[1,2] hydrogen shift, calculated (gas phase, no zero-point energy; closed-shell steps only)

barrier, reaction energy in eV
- CCC(C=O)(CCO)N(C)C → [CH2-][NH+](C)C(C=O)(CC)CCO: 3.53 ± 0.03, 2.58 ± 0.03
- CC1CN(C)NCO1 → CC1CN(C)[NH2+][CH-]O1: 3.89 ± 0.02, 2.80 ± 0.02
- CN/C(C)=C(\S)OC → C/[NH+]=C(\C)C([S-])OC: 1.55 ± 0.02, 0.36 ± 0.02
- C1=NNO1 → C1=[NH+][N-]O1: 2.14 ± 0.01, 0.77 ± 0.01
- C1=NNO1 → [C-]1=[NH+]NO1: 2.99 ± 0.01, 1.36 ± 0.01
- C/N=N/SC#CN → C/N=N/S[C]C=N: 3.17 ± 0.02, 0.97 ± 0.02